Loss of ammonia, calculated barrier and reaction energy (gas phase, no zero-point energy; products apart; closed-shell steps only; ±3 kJ/mol)

(barrier, reaction energy; kJ/mol)
- CCN(O)C(C)C(=N)CON → CCN(O)C(C)C(=N)C=O.N: 287, -133
- CC[C@H]1OCC[C@@]1(C)N → CCC1OCC=C1C.N: 294, 60
- CC[C@H]1OCC[C@@]1(C)N → C=C1CCOC1CC.N: 305, 74
- CC(N)/N=C(/Cl)CF → C/C=N\C(Cl)=C\F.N: 226, 83
- C/C(CPN)=C(/Br)CCl → C/C(C=P)=C(/Br)CCl.N: 241, 112
- C=CP1C(C)(C)CC1(N)O → C=CP1C(=O)CC1(C)C.N: 172, 31
- CC(C)C(C)(N)[SiH3] → C=C([SiH3])C(C)C.N: 292, 54
- CC(C)=C(F)C(C)N → C=C(C)/C(F)=C/C.N: 254, 51
- CC(N)/N=C(/Cl)CF → C=C/N=C(/Cl)CF.N: 303, 75
- CC[C@]1(C)[C@@H](SN)[C@]1(O)[SiH3] → CCC(C)(C=S)C(=O)[SiH3].N: 108, -15
- CC(N)/N=C(/Cl)CF → C/C=N/C(Cl)=C/F.N: 179, 56
- CCC(C)(N)N1C=NC1 → C=C(CC)N1C=NC1.N: 321, 67